Calculated reaction energies (gas phase, electronic energies; products apart; closed-shell steps only; machine-learned potential, ±3 kJ/mol)

{
 "reactant": "CC(=O)CC1=NCCO1",
 "reactions_kj_mol": [
  {
   "product": "CC(=O)/C=C1\\NCCO1",
   "reaction_energy": -10,
   "type": "[1,3] hydrogen shift"
  },
  {
   "product": "C/C(O)=C\\C1=NCCO1",
   "reaction_energy": 28,
   "type": "[1,3] hydrogen shift"
  },
  {
   "product": "C/C=N\\C(=O)CC(C)=O",
   "reaction_energy": 2
  },
  {
   "product": "C[C@]1(O)C[C@]12N=CCO2",
   "reaction_energy": 132
  },
  {
   "product": "C=C(O)CC1=NCCO1",
   "reaction_energy": 50,
   "type": "[1,3] hydrogen shift"
  }
 ]
}
{
 "reactant": "C=CP(C)C=S",
 "reactions_kj_mol": [
  {
   "product": "C/P=C/CC=S",
   "reaction_energy": 16,
   "type": "[1,3] shift of a group"
  },
  {
   "product": "C=CC1SP1C",
   "reaction_energy": -75
  },
  {
   "product": "C#C.C/P=C\\S",
   "reaction_energy": 170,
   "type": "loss of acetylene"
  },
  {
   "product": "C=CP=C.C=S",
   "reaction_energy": 138
  }
 ]
}